Lowest calculated barriers found (gas phase, electronic energies; products apart; closed-shell steps only; ±0.6 kcal/mol)

product, barrier, reaction energy (kcal/mol)

**C#CO/C(N)=C(\C)C(=C)OC**
C#COC(=N)/C(C)=C(\C)OC	24.3	-6.3  ([1,5] hydrogen shift)
C=C(OC)C(C)=C=N.C=C=O	31.7	-10.6  (loss of ketene)
C#C.C=C(OC)C(=C)C(N)=O	54.3	-13.5  (loss of acetylene)
C#COC(N)C(C)=C=C.C=O	67.7	29.4  (loss of formaldehyde)

---

**CC1=C(O)C(F)OCC1**
CC1=CCOC=C1O.F	58.2	23.8  (loss of hydrogen fluoride)
C=C(C)/C(O)=C/F.C=O	61.0	38.9  (retro-[4+2] cycloaddition)
C[C@H]1CCO[C@H](F)C1=O	69.2	-5.9  ([1,3] hydrogen shift)
C=C/C(C)=C(/O)C(O)F	76.4	9.9
C/C(CCF)=C(\O)C=O	82.3	4.5
CC1=C=C(F)OCC1.O	96.8	55.7  (loss of water)

---

**CC(C)=NC(=C\N)/C=C/Br**
CC(C)/N=C(C=N)/C=C/Br	40.9	9.6  ([1,5] hydrogen shift)

---

**CC(=O)NC(N)CCCl**
CC(=N)O.N=CCCCl	38.7	28.1
CC(=N)O.N/C=C/CCl	56.6	29.4
C=CC(N)NC(C)=O.Cl	60.4	20.8  (loss of hydrogen chloride)
C=C(O)NC(N)CCCl	67.5	25.5  ([1,3] hydrogen shift)
C[C@]1(O)N[C@H](N)C[C@@H]1Cl	74.4	10.9